Addition, calculated barrier (gas phase, no zero-point energy; relative to separate molecules; closed-shell steps only; from a machine-learned potential)

(barrier; kcal/mol)
COC1=CC(=O)NC1=O.c1ccoc1 | COC1(c2ccoc2)C=C(O)NC1=O | 89.5 ± 1.0
C#COC(C)C.C[C@@H](S)[C@H](C)S | C=C(OC(C)C)S[C@H](C)[C@H](C)S | 52.5 ± 2.2
C#[N+][O-].O=C1C=C(F)C(=O)N1 | O=C1C=C(F)C(O/C=N\O)=N1 | 18.2 ± 0.8
Cl.N=C=NCc1ccccc1 | N=C=NCC1=CC=CC(Cl)C1 | 46.9 ± 0.9
C=CC(=C)C.N=C=NCC(N)=O | CC(C)=CCN=C=NCC(N)=O | 42.9 ± 0.9
Cl.O=C1C=C(S)C(=O)N1 | O=C1CC(S)(Cl)C(=O)N1 | 36.6 ± 0.7
C=CC=C.O=C1C=C(O)C(=O)N1 | C=CCCC1C(=O)NC(=O)C1=O | 34.8 ± 0.8
Br.CN(C)CN=C=N | CN(C)C/N=C(/N)Br | 6.6 ± 0.6
B.N=C=NCc1ccccc1 | BC1(CN=C=N)C=CCC=C1 | 38.2 ± 0.9
C#CC1=CC(=O)NC1=O.C#[N+][O-] | C#CC1=CC(O/C=N\O)=NC1=O | 17.3 ± 0.8